Isomers, calculated energies in kcal/mol (gas phase, electronic energies; best shapes found; ±0.6 kcal/mol)

isomer,energy
CC(O)=C=NC(N)(F)C#N,0.0
CC(O)(C#N)N=C=C(N)F,3.6
CC(O)(C#N)N[C]C(=N)F,7.4

isomer,energy
C#CC#CC(=C)Cl,0.0
C#CC(Cl)=C=C=C,12.9
C=C=C=C=C=CCl,13.6
C=C=C=C1C=C1Cl,34.3
ClC1=C=C=C=CC1,58.9

isomer,energy
C=C/C(C#N)=C(\C)CN,0.0
C=C/C(C#N)=C(/C)CN,0.7
CC1(CN)CC=C1C#N,9.1
CC12CC=C1C(=N)NC2,17.9

isomer,energy
C/C(N)=C(\O)C(C)N,0.0
C[C@H](N)[C@H]1O[C@@]1(C)N,8.3
C=C([NH3+])[C-](O)C(C)N,59.7

isomer,energy
C=C(O)[SiH](C)SCC=O,0.0
C[Si@H]1C(=O)CS[C@]1(C)O,3.3
CC(=O)[SiH](C)C(=O)CS,12.3
C=C(O)[SiH](C)C(=O)CS,17.4
C=C(O)/[Si](C)=C(\O)CS,42.1

isomer,energy
CC(C)(C)O[N+](=O)N=C=N,0.0
CCC(C)O[N+](=O)N=C=N,2.4
CC(C)CN(C#[NH+])[N+](=O)[O-],2.8
CC(C)C[N+]1=C=[NH+]ON1[O-],47.0